Computed reactions and their energies (electronic energies, gas phase; from a machine-learned potential, ±0.5 kcal/mol)

product, reaction energy (kcal/mol)

CP(C)/C=[NH+]/CN
CP(C)/C=N/C[NH3+]	9.8
CP(C)C1NC[NH2+]1	23.0
CP(C)CNC=[NH2+]	-14.9